Calculated reactions, lowest barriers found (electronic energies, gas phase; closed-shell steps only; from a machine-learned potential, ±4 kJ/mol)

Reactions of FC(F)(F)c1ccc(C2=NCCO2)cc1
* C/C=N\C(=O)c1ccc(C(F)(F)F)cc1, reaction energy 7 kJ/mol   barrier 284 kJ/mol